Computed reactions, easiest found (gas phase, electronic energies; relative to separate molecules; machine-learned potential, ±0.6 kcal/mol)

From C=P.CC(=O)OC1=CC1
→ CPC1C=C1OC(C)=O: activation energy 11.5 kcal/mol, reaction energy -29.0 kcal/mol
→ C=C(OPC)OC1=CC1: activation energy 31.0 kcal/mol, reaction energy -7.6 kcal/mol
From C=P.NCC1=CC1
→ CPC1C=C1CN: activation energy 13.6 kcal/mol, reaction energy -30.1 kcal/mol
→ C=PC1(CN)CC1: activation energy 17.8 kcal/mol, reaction energy -53.7 kcal/mol
→ CPNCC1=CC1: activation energy 27.1 kcal/mol, reaction energy -32.5 kcal/mol
→ C=CC(CN)P=C: activation energy 40.8 kcal/mol, reaction energy -55.9 kcal/mol
From C=C(C)C1=CC1.C=P
→ CC1=C2CC2PCC1: activation energy 8.0 kcal/mol, reaction energy -53.6 kcal/mol
→ CC1=C2CC2CPC1: activation energy 9.8 kcal/mol, reaction energy -52.9 kcal/mol
→ C=C(CPC)C1=CC1: activation energy 13.4 kcal/mol, reaction energy -28.9 kcal/mol
→ C=C(C)C1(PC)C=C1: activation energy 18.6 kcal/mol, reaction energy -23.1 kcal/mol